Calculated reaction energies (gas phase, no zero-point energy; products apart; from a machine-learned potential, ±2 kJ/mol)

reaction, reaction energy (kJ/mol)
C=C(CN)ONP -> CC(=O)CN.N=P | -126
C=C(CN)ONP -> CC(CN)ON=P | -24
CC1=CC1(O)N(O)S -> C=C(C)C(=O)N(O)S | -185
CC1=CC1(O)N(O)S -> C/C=C/C(=O)N(O)S | -198
CC1=CC1(O)N(O)S -> CC1=CC1(O)N=S.O | -58
CC1=CC1(O)N(O)S -> CC1=CC1(O)N=O.S | 38
CC(C)/N=C/CC(C)(C)N -> C=CNC(C)C.CC(C)=N | 89
CC(C)/N=C/CC(C)(C)N -> CC(C)(N)CC#N.CCC | 0
CC(C)/N=C/CC(C)(C)N -> C/C=N/C(C)C.CC(C)=N | 66